Computed reactions and their energies (gas phase, no zero-point energy; relative to separate molecules; ±0.8 kcal/mol)

Reactant: C#CC1CC1=S.CC(C)=C=CN
Product: C#CC1C=C1SC(C)(C)/C=C\N
Reaction energy: -26.2 kcal/mol